Loss of methylamine, calculated barrier and reaction energy (electronic energies, gas phase; products apart; closed-shell steps only)

barrier, reaction energy in eV
- CNC(C=O)NOC → CN.CO/N=C\C=O: 2.28 ± 0.02, 0.41 ± 0.02
- CNSN(NC)C(C)C → CN.CNSN1CC1C: 2.92 ± 0.09, 0.59 ± 0.03
- CCCC(NC)NCC → CC/C=C/NCC.CN: 3.07 ± 0.03, 0.72 ± 0.03
- CNCC1CCCO1 → C=C1CCCO1.CN: 3.18 ± 0.02, 0.61 ± 0.02
- COC(N)=S → CN.O=C=S: 3.27 ± 0.02, -0.10 ± 0.02
- COC(CO)CNCCN → C=NCC(CO)OC.CN: 4.49 ± 0.03, 0.88 ± 0.03